Lowest calculated barriers found (gas phase, no zero-point energy; reactants and products apart; from a machine-learned potential)

reaction, barrier, reaction energy (kJ/mol)
COC(C)(N)C(C)(C)Cl>>CC(=N)C(C)(C)Cl.CO,226 ± 3,+62 ± 3
COC(C)(N)C(C)(C)Cl>>C=C(N)C(C)(C)Cl.CO,234 ± 3,+74 ± 3
COC(C)(N)C(C)(C)Cl>>CC(=O)C(C)(C)Cl.CN,297 ± 3,+29 ± 3
COC(C)(N)C(C)(C)Cl>>C=C(OC)C(C)(C)Cl.N,304 ± 3,+74 ± 3
COC(C)(N)C(C)(C)Cl>>CC(C)Cl.COC(C)=N,361 ± 3,+32 ± 3
CN1CC(S)C1.ClC1=CSCC1>>CN1CC(S[C@@H]2SCC[C@H]2Cl)C1,172 ± 9,-97 ± 4